Computed reactions and their energies (gas phase, no zero-point energy; products apart; machine-learned potential, ±0.6 kcal/mol)

reaction, reaction energy (kcal/mol)
CCC(O)([SiH3])SCO>>CCC(=O)[SiH3].OCS,13.0
CCC(O)([SiH3])SCO>>C=O.CCC(O)([SiH3])S,19.1
CCC(O)([SiH3])SCO>>CCC(=[SiH2])SCO.O,27.6
CCC(O)([SiH3])SCO>>CC.O=C([SiH3])SCO,2.7
CCOC(C)(F)CO>>C=C(CO)OCC.F,20.5
CCOC(C)(F)CO>>CCO/C(C)=C/O.F,21.9
CCOC(C)(F)CO>>C=C.CC(O)(F)CO,15.0
CCOC(C)(F)CO>>C=C(F)CO.CCO,29.3
CCOC(C)(F)CO>>C=O.CCOC(C)F,21.9